Computed reactions, easiest found (electronic energies, gas phase; products apart; from a machine-learned potential, ±0.6 kcal/mol)

Reactions of NOC(=C=CC[SiH3])PN
- NOC(/C=C\C[SiH3])=P\N: Ea = 33.9 kcal/mol, ΔE = -18.1 kcal/mol  ([1,3] hydrogen shift)
- N=O.NPC#CCC[SiH3]: Ea = 48.5 kcal/mol, ΔE = 22.1 kcal/mol

Reactions of C[C@@H](N)[C@@H](Cl)N=C=N
- CC(N)/C=N\C#N.Cl: Ea = 46.0 kcal/mol, ΔE = 12.8 kcal/mol  (loss of hydrogen chloride)
- C/C(N)=C\Cl.N#CN: Ea = 56.6 kcal/mol, ΔE = 12.9 kcal/mol
- CC=N.N=C/N=C\Cl: Ea = 62.0 kcal/mol, ΔE = 26.3 kcal/mol
- CC([NH3+])/C(Cl)=N/[C-]=N: Ea = 63.3 kcal/mol, ΔE = 58.7 kcal/mol  ([1,3] hydrogen shift)
- C/C(N)=C\Cl.N=C=N: Ea = 76.2 kcal/mol, ΔE = 16.4 kcal/mol
- CC(N)(CCl)N=C=N: Ea = 80.3 kcal/mol, ΔE = -3.5 kcal/mol

Reactions of C=C(C)/C=[NH+]/CN
- C=C(C)/C=N/C[NH3+]: Ea = 33.4 kcal/mol, ΔE = 8.6 kcal/mol  ([1,3] hydrogen shift)
- C=C(C)C1NC[NH2+]1: Ea = 33.7 kcal/mol, ΔE = 26.2 kcal/mol  (ring closure (ring of 4))
- CC1=CNC[NH2+]C1: Ea = 41.0 kcal/mol, ΔE = -3.1 kcal/mol  (ring closure (ring of 6))
- C=C(C)CNC=[NH2+]: Ea = 57.9 kcal/mol, ΔE = -11.3 kcal/mol  ([1,3] hydrogen shift)